Calculated reactions and barriers (gas phase, no zero-point energy; reactants and products apart; machine-learned potential)

reactant: CO[CH2:1][O:2][CH2:3]/C=[CH:4]/N
product: CO[CH:1]=[O:2].N[CH2:4]C=[CH2:3]
bonds: broken C1-H5, O2-C3; formed C4-H5
barrier: 191 ± 2 kJ/mol
reaction energy: -20 ± 2 kJ/mol

reactant: COCOC/[CH:1]=C/[NH2:2]
product: COCOC[CH2:1]C=[NH:2]
bonds: broken N2-H3; formed C1-H3
barrier: 292 ± 2 kJ/mol
reaction energy: 7 ± 2 kJ/mol

reactant: N/[CH:4]=[CH:3]/COC[O:2][CH3:1]
product: N[C@H:4]1[O:2]COC[C@H:3]1[CH3:1]
bonds: broken C1-O2; formed C1-C3, O2-C4
barrier: 362 ± 2 kJ/mol
reaction energy: -96 ± 2 kJ/mol

* * *

reactant: C/C(C=[CH2:1])=C/C(F)=[C:2]=O
product: CC1=C[CH2:1][C:2](=O)C(F)=C1
bonds: formed C1-C2
barrier: 34 ± 3 kJ/mol
reaction energy: -167 ± 3 kJ/mol

* * *

reactant: CN1ON[C:1]1=[S:2].O=C(S)C(=[NH:3])[OH:4]
product: CN1ON[C:1]1([SH:2])[NH:3]C(C(=O)S)=[O:4]
bonds: broken O4-H5; formed C1-N3, S2-H5
barrier: 50 ± 4 kJ/mol
reaction energy: -52 ± 4 kJ/mol

reactant: CN1O[NH:1]C1=[S:2].O=C(S)[C:4](O)=[NH:3]
product: CN1O[N:1]=C1[S:2][NH:3][CH:4](O)C(=O)S
bonds: broken N1-H5; formed S2-N3, H5-C4
barrier: 179 ± 4 kJ/mol
reaction energy: 18 ± 4 kJ/mol

* * *

reactant: CC/C(=N/[SH:1])[C:2](C)(SC)[F:3]
product: CC/C(N=[S:1])=[C:2](/C)SC.[FH:3]
bonds: broken S1-H4, C2-F3; formed F3-H4
barrier: 169 ± 3 kJ/mol
reaction energy: 86 ± 9 kJ/mol

reactant: CC/C(=N/[SH:1])[C:2](C)(F)[S:3]C
product: CC/C(N=[S:1])=[C:2](\C)F.C[SH:3]
bonds: broken S1-H4, C2-S3; formed S3-H4
barrier: 207 ± 9 kJ/mol
reaction energy: 154 ± 9 kJ/mol

reactant: CC/C(C(C)(F)SC)=[N:1]/[SH:2]
product: CC/C(C(C)(F)SC)=[NH+:1]/[S-:2]
bonds: broken S2-H3; formed N1-H3
barrier: 210 ± 3 kJ/mol
reaction energy: 33 ± 3 kJ/mol

reactant: CC/C(=[N:1]/S)[C:2](C)(F)[S:3][CH3:4]
product: CC/C([NH:1]S)=[C:2](/C)F.[S:3]=[CH2:4]
bonds: broken C2-S3, C4-H5; formed N1-H5
barrier: 223 ± 3 kJ/mol
reaction energy: 148 ± 3 kJ/mol

reactant: CSC(C)(F)/C([CH2:1]C)=[N:2]\S
product: CSC(C)(F)/C(=[CH:1]/C)[NH:2]S
bonds: broken C1-H3; formed N2-H3
barrier: 296 ± 3 kJ/mol
reaction energy: 33 ± 3 kJ/mol

reactant: CC/[C:1](=N/[SH:2])C(C)(F)SC
product: CC[C@H:1](N=[S:2])[C@@](C)(F)SC
bonds: broken S2-H3; formed C1-H3
barrier: 319 ± 9 kJ/mol
reaction energy: 80 ± 9 kJ/mol